Computed reactions, easiest found (gas phase, electronic energies; reactants and products apart; ±2 kJ/mol)

Start: C=COC.CC(=O)CC1=CC1

| product | barrier (kJ/mol) | reaction energy (kJ/mol) | kind |
|---|---|---|---|
| COC(C)O/C(C)=C\C1=CC1 | 135 | -49 | addition |
| COCCO/C(C)=C\C1=CC1 | 203 | -8 | addition |

Start: B.CS(=O)(=O)C1=CC1

| product | barrier (kJ/mol) | reaction energy (kJ/mol) | kind |
|---|---|---|---|
| B/C(=C\C)S(C)(=O)=O | 18 | -327 |  |
| B/C=C(\C)S(C)(=O)=O | 32 | -312 |  |

Start: C1=CC1.C=C/C=C\OC

| product | barrier (kJ/mol) | reaction energy (kJ/mol) | kind |
|---|---|---|---|
| CO[C@@H]1C=CC[C@H]2C[C@H]21 | 63 | -281 | [4+2] cycloaddition |
| CO[C@@H]1C=CC[C@@H]2C[C@@H]21 | 69 | -289 | [4+2] cycloaddition |
| C=C=CC(OC)C1CC1 | 144 | -152 | addition |
| COC/C=C\CC1C=C1 | 256 | -71 | addition |

Start: NCCC(S)C=O

| product | barrier (kJ/mol) | reaction energy (kJ/mol) | kind |
|---|---|---|---|
| O[C@@H]1NCC[C@H]1S | 120 | -32 |  |
| NCC[C@@H]1S[C@@H]1O | 165 | 26 |  |
| O=CNCCCS | 288 | -61 |  |
| NCC/C(S)=C\O | 291 | 25 | [1,3] hydrogen shift |
| C=CC(S)C=O.N | 296 | 65 | loss of ammonia |
| C=O.NCCC=S | 311 | 123 | loss of formaldehyde |